[R]C1(C)OCCO1: computed barriers against R (gas phase, electronic energies; products apart; closed-shell steps only; lowest routes found; ±0.5 kcal/mol)

R = cyano: CC1(C#N)OCCO1 → C1CO1.CC(=O)C#N

R,barrier / kcal/mol,reaction energy / kcal/mol
bromo,78.3,+31.2
mercapto,79.7,+26.5
cyano,80.3,+35.3
fluoro,80.9,+30.4
fluoromethyl,81.4,+33.4
hydroxymethyl,81.5,+31.3
isopropyl,82.6,+32.2
tert-butyl,83.0,+32.2
formyl,84.3,+33.2